Calculated relative energies of isomers, kJ/mol (electronic energies, gas phase; best shapes found; from a machine-learned potential, ±1.3 kJ/mol)

C/N=C/[SiH3] < CN1C[SiH2]1 < CNC=[SiH2]
0, 20, 72